Calculated relative energies of isomers, kJ/mol (electronic energies, gas phase; best shapes found; machine-learned potential)

isomer,energy
CCC(F)(Cl)C(N)=O,0
CCO/C(N)=C(/F)Cl,179 ± 2
CC[OH+]/C([NH-])=C(/F)Cl,425 ± 2

---

isomer,energy
COC(=O)C(C)S,0
CCOC(=S)OC,52 ± 2
COC(C)C(=O)S,52 ± 2
COC(=S)C(C)O,55 ± 2
C=CC(O)(S)OC,121 ± 2
CO[C@]1(S)O[C@@H]1C,160 ± 2

---

isomer,energy
CBOC(N)CP(C)C,0
C[BH2-]OC(=[NH2+])CP(C)C,62 ± 3
C[BH2-][OH+]C(=N)CP(C)C,170 ± 3

---

isomer,energy
CCC(C)COC=O,0
C[C@@H]1[C@@H](O)OC[C@H]1C,16 ± 1
C[C@H](C=O)[C@H](C)CO,51 ± 1
C/C(=C/O)C(C)CO,71 ± 1
C[C@H]1[C@H](C)[C@@H](O)[C@H]1O,87 ± 1

---

isomer,energy
CC/C(=[NH+]\CS)N(C)[O-],0
CCC1(N(C)O)NCS1,7 ± 3
C=[NH+]C([S-])(CC)N(C)O,95 ± 3

---

isomer,energy
CC/N=C1/C=C(C)P1C,0
C/C=C/C(/N=C/C)=P/C,9 ± 3
C/C=N/C1=CC(C)P1C,12 ± 3
C=C/N=C1\CC(C)P1C,18 ± 3
CC/N=C1\[C@H]2C[C@H]2P1C,53 ± 3
C=PC(C)C=C=NCC,89 ± 3
C[C@H]1N=C2[C@@H]1[C@@H](C)P2C,118 ± 3